Partners for N#CCC1CN1: lowest calculated barriers found (gas phase, electronic energies; reactants and products apart; closed-shell steps only)

| partner | products | barrier (kJ/mol) | reaction energy (kJ/mol) |
|---|---|---|---|
| hydrazoic acid | [N-]=[N+]=NC(=N)CC1CN1 | 102 ± 3 | -38 ± 3 |
| phosphaethene | CPN=C=CC1CN1 | 111 ± 2 | -31 ± 2 |
| methylborane | CBC(CC#N)NC | 131 ± 2 | -150 ± 2 |
| imidazole | N=C(C[C@H]1CN1)[C@@H]1C=NC=N1 | 188 ± 3 | 37 ± 3 |
| 1-methoxybutadiene | C/C=C\[C@H](OC)[C@H](C#N)[C@H]1CN1 | 204 ± 9 | -79 ± 4 |
| hydrogen sulfide | N=C(S)CC1CN1 | 207 ± 2 | -24 ± 2 |
| hydroxylamine | N=C(CC1CN1)NO | 219 ± 2 | -50 ± 2 |
| water | N=C(O)CC1CN1 | 233 ± 2 | -38 ± 2 |
| ammonia | N=C(N)CC1CN1 | 240 ± 2 | -46 ± 2 |
| trimethylphosphine | C.CP(C)N1CC1CC#N | 346 ± 3 | -34 ± 3 |